Easiest reactions found, calculated (electronic energies, gas phase; products apart, ions in contact; closed-shell steps only; machine-learned potential)

From C[C@]12CC(=O)[C@H]1S2
  C=C(C)SC=C=O   activation energy 1.58 ± 0.02 eV   energy change +0.18 ± 0.02 eV
  CC1=CSC(=O)C1   activation energy 2.28 ± 0.09 eV   energy change -1.25 ± 0.02 eV
  CC1=CC(=O)C1S   activation energy 2.51 ± 0.02 eV   energy change 0.00 ± 0.02 eV
  C=C1CC(=O)C1S   activation energy 2.63 ± 0.02 eV   energy change +0.27 ± 0.02 eV
  C=C1CC(O)=CS1   activation energy 2.88 ± 0.02 eV   energy change -0.25 ± 0.02 eV

---

From CC1(C)CC12C=CCCO2
  CC(C)CC1=CC=CCO1   activation energy 2.45 ± 0.02 eV   energy change -0.51 ± 0.02 eV
  CC(C)(C)C1=CC=CCO1   activation energy 2.47 ± 0.02 eV   energy change -0.54 ± 0.02 eV
  C=C(C)CC1=CCCCO1   activation energy 2.55 ± 0.02 eV   energy change -0.44 ± 0.02 eV
  C=C/C=C\C1(O)CC1(C)C   activation energy 3.27 ± 0.02 eV   energy change +0.50 ± 0.02 eV

---

From C=CSC(O)(F)/N=C\O
  C=CS/C(O)=N\C=O.F   activation energy 0.47 ± 0.03 eV   energy change +0.17 ± 0.03 eV  (loss of hydrogen fluoride)
  C=CS/C(F)=N\C=O.O   activation energy 1.07 ± 0.03 eV   energy change +0.48 ± 0.03 eV  (loss of water)

---

From O=N/C(Br)=C(\O)BNS
  O=N[C@H](Br)[C@@]1(O)BNS1   activation energy 2.16 ± 0.03 eV   energy change +0.66 ± 0.03 eV
  O=NC(Br)/C(O)=[BH-]\N=[SH+]   activation energy 2.52 ± 0.03 eV   energy change +1.67 ± 0.03 eV  ([1,4] hydrogen shift)
  O/N=C(Br)/C(O)=[BH-]\N=[SH+]   activation energy 2.76 ± 0.03 eV   energy change +0.98 ± 0.03 eV  ([1,6] hydrogen shift)
  O/N=C(Br)/C(O)=B/NS   activation energy 3.98 ± 0.03 eV   energy change +0.69 ± 0.03 eV  ([1,5] hydrogen shift)
  NB(S)/C(O)=C(\Br)N=O   activation energy 4.22 ± 0.03 eV   energy change -1.78 ± 0.03 eV

---

From CSC(Br)CCCN
  C[S+](Br)[CH-]CCCN   activation energy 1.44 ± 0.03 eV   energy change +1.02 ± 0.03 eV  ([1,2] shift of a group)
  CS/C=C/CC[NH3+].[Br-]   activation energy 1.67 ± 0.02 eV   energy change +0.38 ± 0.03 eV  (loss of bromide)
  C=CCC(Br)SC.N   activation energy 3.05 ± 0.02 eV   energy change +0.67 ± 0.02 eV  (loss of ammonia)
  C=N.CCC(Br)SC   activation energy 4.63 ± 0.02 eV   energy change +0.95 ± 0.02 eV
  CS[C@H](Br)C[C@@H](C)N   activation energy 5.05 ± 0.02 eV   energy change -0.11 ± 0.02 eV

---

From C=C=CC1(F)C[BH-](S)C(=[NH2+])C1
  C=C=CC1(F)C[BH-]2SC2([NH3+])C1   activation energy 1.61 ± 0.03 eV   energy change +0.82 ± 0.03 eV
  C=C=CC1(F)C=C(N)[BH-]([SH2+])C1   activation energy 1.68 ± 0.03 eV   energy change +0.82 ± 0.03 eV  ([1,4] hydrogen shift)
  C=C=CC(C)(F)CC(=[NH2+])B[S-]   activation energy 2.53 ± 0.04 eV   energy change +0.22 ± 0.03 eV
  C=C=CC1(F)C=C([NH3+])[BH-](S)C1   activation energy 3.41 ± 0.03 eV   energy change +0.96 ± 0.03 eV  ([1,3] hydrogen shift)

---

From CC1([SiH2]N)C=CC1
  C=C/C=C(/C)[SiH2]N   activation energy 1.19 ± 0.02 eV   energy change -0.50 ± 0.02 eV  (ring opening)
  CC1=CCC1.N=[SiH2]   activation energy 2.42 ± 0.02 eV   energy change +2.13 ± 0.02 eV
  C[C@@]12C[C@@H](C1)N[SiH2]2   activation energy 3.41 ± 0.02 eV   energy change -0.10 ± 0.02 eV

---

From COC(O[SiH3])C(C)C
  CC(C)C=O.CO[SiH3]   activation energy 1.28 ± 0.02 eV   energy change +0.56 ± 0.02 eV
  COC=C(C)C.O[SiH3]   activation energy 2.46 ± 0.02 eV   energy change +0.79 ± 0.02 eV
  COC(=O)C(C)C.[SiH4]   activation energy 2.65 ± 0.03 eV   energy change +1.01 ± 0.02 eV
  CC(C)/C=[O+]/[SiH2-].CO   activation energy 2.90 ± 0.02 eV   energy change +3.01 ± 0.03 eV  (loss of methanol)
  CO[C@H](C)[C@H](C)O[SiH3]   activation energy 3.92 ± 0.02 eV   energy change +0.19 ± 0.02 eV